Calculated reaction energies (gas phase, no zero-point energy; products apart; from a machine-learned potential, ±2 kJ/mol)

From C=C(C)OC(C)(O)CC

| product | reaction energy (kJ/mol) |
|---|---|
| CC(C)=O.CCC(C)=O | -21 |
| C=C(C)O.CCC(C)=O | 25 |
| C=C(C)O.C=C(O)CC | 74 |
| C=C(C)OC(=C)CC.O | 82 |
| C.C=C(C)OC(=O)CC | -8 |

From C[C@H]1C(=O)N[C@@H]2C[C@H]1S2

| product | reaction energy (kJ/mol) |
|---|---|
| C[C@H]1C(O)=N[C@@H]2C[C@H]1S2 | 42 |
| C=CNC(=O)C(C)C=S | 65 |
| C[C@H]1C(=O)N=CC[C@H]1S | 28 |
| CC1=C(O)N[C@@H]2C[C@H]1S2 | 95 |
| C[C@@]12CC[C@@H](NC1=O)S2 | -44 |
| C[C@H]1SC=NC(=O)[C@@H]1C | 4 |

From C=C=C(CP)C(N)=O

| product | reaction energy (kJ/mol) |
|---|---|
| C=CC1(C(N)=O)CP1 | -58 |
| C=C=C(CP)C(=N)O | 58 |
| C#C/C(CP)=C(/N)O | 81 |
| CC#CCP.N=C=O | 72 |
| C=C=CCP.N=C=O | 86 |
| C=C=C1CPOC1N | 9 |